Isomers by computed energy, kcal/mol (gas phase, electronic energies; best shapes found; machine-learned potential, ±0.6 kcal/mol)

OCC1(S)COCCS1 < C=CSC(S)(CO)CO < OC/C(S)=C/OCCS < OCC(=S)COCCS < OCC(S)COCC=S
0.0, 12.7, 17.5, 18.8, 22.9